Calculated barriers (gas phase, electronic energies; closed-shell steps only; machine-learned potential)

Reactions of CC(CO)CCl

| product | barrier (kJ/mol) | kind |
|---|---|---|
| C=CC.C=O.Cl | 228 ± 2 |  |
| C=C(C)CO.Cl | 256 ± 2 | loss of hydrogen chloride |
| CCC(Cl)CO | 271 ± 2 |  |
| C=C(C)CCl.O | 298 ± 2 | loss of water |
| CC(Cl)CCO | 313 ± 2 |  |
| CC(C=O)CCl.[H][H] | 380 ± 2 | loss of hydrogen |
| C=O.CCCCl | 399 ± 2 | loss of formaldehyde |
| CC(C)(O)CCl | 420 ± 2 |  |
| CCC(O)CCl | 462 ± 2 |  |

* * *

Reactions of OCC(CO)CC(F)(F)F

| product | barrier (kJ/mol) | kind |
|---|---|---|
| C=C(CO)CC(F)(F)F.O | 289 ± 3 | loss of water |
| F.OCC1COC(F)(F)C1 | 312 ± 3 | loss of hydrogen fluoride |
| F.OCC(C=C(F)F)CO | 317 ± 3 | loss of hydrogen fluoride |
| C=O.OCCCC(F)(F)F | 401 ± 3 | loss of formaldehyde |
| O=CC(CO)CC(F)(F)F.[H][H] | 402 ± 3 | loss of hydrogen |
| FC(F)(F)CCC1CO1.O | 405 ± 3 | loss of water |
| OCC(O)CCC(F)(F)F | 419 ± 3 |  |
| OCCC(O)CC(F)(F)F | 464 ± 3 |  |

* * *

Reactions of N#Cc1ccc(CCCO)cc1

| product | barrier (kJ/mol) | kind |
|---|---|---|
| C=CCc1ccc(C#N)cc1.O | 302 ± 4 | loss of water |
| N#C[C@H]1C=C[C@]2(C=C1)C[C@@H]2CO | 365 ± 4 |  |
| N#CC1=CC=C2CC[C@@H](O)[C@@H]2C1 | 393 ± 9 |  |
| C=O.CCc1ccc(C#N)cc1 | 393 ± 4 | loss of formaldehyde |

* * *

Reactions of OCCCB(O)O

| product | barrier (kJ/mol) | kind |
|---|---|---|
| CCCOB(O)O | 221 ± 2 |  |
| C=CCO.OBO | 264 ± 2 |  |
| C=CCB(O)O.O | 305 ± 2 | loss of water |
| C=CB(O)O.CO | 369 ± 2 | loss of methanol |
| O=CCCB(O)O.[H][H] | 390 ± 2 | loss of hydrogen |
| C=O.CCB(O)O | 398 ± 2 | loss of formaldehyde |